Isomers by computed energy, kcal/mol (gas phase, no zero-point energy; best shapes found; ±0.6 kcal/mol)

CCCOC/C(=N\C)C(=S)Br  0.0
CCCOCC1=C(Br)SN1C  15.0
C=C(C(=S)Br)N(C)OCCC  30.5

CCNC1=NCCO1  0.0
NCCC1=NCCO1  2.4
C1COC2(CCN2)N1  22.3
OCC/N=C1/CCN1  23.5

N=C1CCCC1OC(Cl)Cl  0.0
NC1CCC=C1OC(Cl)Cl  6.6
C[C@H]1CC(=N)[C@@H]1OC(Cl)Cl  18.9
C=CC(OC(Cl)Cl)C(=C)N  19.1
N[C@]12CC[C@H]1[C@@H]2OC(Cl)Cl  37.2

O=C1C=CO[SiH2]C=C1  0.0
O=c1ccoc([SiH3])c1  22.7
OC1=C=C([SiH3])OC=C1  68.6

O=C1C[SiH2]OCOC1[SiH3]  0.0
C[Si@H]1OCO[C@]1([SiH3])C=O  0.4
C[Si@H]1OCO[C@@H]([SiH3])C1=O  2.2
C[SiH2]OCOC([SiH3])=C=O  27.4

C/C=C/[C@@H](F)[C@H](N)F  0.0
C=C(C)[C@@H](F)[C@H](N)F  1.5
CC/C=C(/F)C(N)F  3.0
N[C@H](F)[C@H](F)C1CC1  6.5
[NH3+]C(F)[C-](F)C1CC1  82.8